Computed reactions, easiest found (gas phase, no zero-point energy; relative to separate molecules; closed-shell steps only; ±0.8 kcal/mol)

From CC(=N)C=C=O.O=C=NC1=CC1

| product | reaction energy (kcal/mol) | barrier (kcal/mol) |
|---|---|---|
| N=C(C=C=O)CC1C/C1=N/C=O | -20.4 | 74.0 |